[1,3] hydrogen shift: 15 computed examples (electronic energies, gas phase; closed-shell steps only)

(barrier; kJ/mol)
CO[C@@](C)(C=S)[C@](C)(N)S → CO[C@@](C)(C=S)[C@](C)([NH3+])[S-]: 125 ± 3
COC1CC(=S)NN1 → COC1CC(S)=NN1: 163 ± 2
CC(=O)NC1=NNCC1 → C/C(O)=N\C1=NNCC1: 172 ± 3
CP1C=NC1=C=C(N)F → CP1C=N/C1=C\C(=N)F: 191 ± 3
C=C(N)NC1=CCNC1 → C=C([NH3+])[N-]C1=CCNC1: 197 ± 3
NC(=O)C1=NNCC1 → N=C(O)C1=NNCC1: 201 ± 2
CCCC(=C=O)CN=S → CCC/C(C=O)=C\N=S: 261 ± 9
CC(=N)/C(CS)=N\S → CC(=N)/C(=C\S)NS: 262 ± 2
C/C(O)=C/C(O)O → CC(=O)CC(O)O: 267 ± 1
COC(=O)[C@@H](C)[Si@@H](C)O → CO/C(O)=C(\C)[SiH](C)O: 286 ± 3
CSC(C)/N=C(/C)C#N → C=C(C#N)NC(C)SC: 291 ± 3
CC(=O)C1=NNCC1 → C=C(O)C1=NNCC1: 292 ± 2
Cc1c(N)c[nH]c1N → CC1=C(N)NCC1=N: 295 ± 2
C=CC/C(CCO)=N\O → C=CCC(CCO)N=O: 352 ± 3
CS(=O)C1=NNCC1 → CS(=O)C1CCN=N1: 463 ± 9